Lowest calculated barriers found (gas phase, electronic energies; reactants and products apart; closed-shell steps only; ±0.8 kcal/mol)

C#CCBr.Oc1ccccc1

| product | reaction energy (kcal/mol) | barrier (kcal/mol) | kind |
|---|---|---|---|
| C=C(CBr)C1C=CC=CC1=O | -22.0 | 31.9 | addition |
| O=C1C=CC=CC1/C=C/CBr | -17.9 | 33.9 | addition |
| O[C@@]12C=C[C@@H](C=C1)C=C2CBr | -5.4 | 35.6 | [4+2] cycloaddition |
| O[C@@]12C=C[C@@H](C=C1)C(CBr)=C2 | -6.3 | 36.6 | [4+2] cycloaddition |
| OC1=C[C@H]2C=C[C@@H]1C=C2CBr | -7.2 | 36.7 | [4+2] cycloaddition |
| OC1=C[C@H]2C=C[C@@H]1C(CBr)=C2 | -7.7 | 38.2 | [4+2] cycloaddition |
| BrC/C=C/Oc1ccccc1 | -30.9 | 49.2 | addition |

---

C=CCBr.OO

| product | reaction energy (kcal/mol) | barrier (kcal/mol) | kind |
|---|---|---|---|
| CC(CBr)OO | -22.5 | 41.8 | addition |
| Br.C=CCOO | 2.6 | 43.2 |  |